Partners for C#C/C=C\C#N: lowest calculated barriers found (gas phase, electronic energies; relative to separate molecules; ±0.7 kcal/mol)

formic acid: N#C[C@@H]1C=C=C[C@H](O)O1, barrier 45 kcal/mol, ΔE +23 kcal/mol
1-methoxybutadiene: COC1/C=C/CC=C=CC=C=N1, barrier 21 kcal/mol, ΔE -1 kcal/mol
silane: C=C=CC([SiH3])C#N, barrier 40 kcal/mol, ΔE -29 kcal/mol
N,N-dimethylvinylamine: CN(C)[C@@H]1C=C=C[C@H](C#N)C1, barrier 27 kcal/mol, ΔE -11 kcal/mol
aniline: N#C[C@@H]1C=C=C[C@@H]2C(N)=CC=C[C@H]12, barrier 39 kcal/mol, ΔE +18 kcal/mol
nitrone: CN1CC=C(/C=C\C#N)O1, barrier 11 kcal/mol, ΔE -48 kcal/mol